Calculated reaction energies (gas phase, electronic energies; reactants and products apart; machine-learned potential, ±0.6 kcal/mol)

{"reactant": "C=CC=C.O=C(Cl)CC1CC1", "reactions_kcal_mol": [{"product": "ClC1(CC2CC2)CC=CCO1", "reaction_energy": -18, "type": "[4+2] cycloaddition"}, {"product": "C=C=CCC(O)(Cl)CC1CC1", "reaction_energy": 4, "type": "addition"}, {"product": "C/C=C\\C[C@@H]1C[C@@H]1CC(=O)Cl", "reaction_energy": -22, "type": "addition"}]}

{"reactant": "COC(=O)CC(=O)Cl.S", "reactions_kcal_mol": [{"product": "COC(=O)CC(=O)S.Cl", "reaction_energy": -3}, {"product": "COC(O)(S)CC(=O)Cl", "reaction_energy": 8, "type": "addition"}, {"product": "COC(=O)CC(O)(S)Cl", "reaction_energy": -5, "type": "addition"}, {"product": "COC(C)=O.O=C(S)Cl", "reaction_energy": -2}]}

{"reactant": "CC1C(F)=CSN=C1N", "reactions_kcal_mol": [{"product": "C/C=C(\\F)C=S.N#CN", "reaction_energy": 27, "type": "retro-[4+2] cycloaddition"}, {"product": "CC1C(=N)NSC=C1F", "reaction_energy": 11, "type": "[1,3] hydrogen shift"}, {"product": "CC1=C(F)[CH-][S+]=NC1N", "reaction_energy": 26, "type": "[1,2] hydrogen shift"}, {"product": "C[C@@H]1C(=N)N=S=C[C@H]1F", "reaction_energy": 22, "type": "[1,6] hydrogen shift"}, {"product": "CC1C#CSN=C1N.F", "reaction_energy": 58, "type": "loss of hydrogen fluoride"}]}